Easiest reactions found, calculated (electronic energies, gas phase; products apart; closed-shell steps only; from a machine-learned potential)

From CC1=C(CON)CCC1
  C=C1CCCC1C.N=O   ΔE = 27.5 ± 2.1 kcal/mol, barrier 47.5 ± 0.7 kcal/mol
  CC1=C(C=O)CCC1.N   ΔE = -37.0 ± 0.6 kcal/mol, barrier 69.4 ± 0.6 kcal/mol
  C[C@@H]1CCC[C@]12CON2   ΔE = 8.3 ± 0.6 kcal/mol, barrier 85.1 ± 0.7 kcal/mol

* * *

From CC1CCN1CO
  C=O.CC1CCN1   ΔE = 21.1 ± 0.5 kcal/mol, barrier 40.9 ± 0.5 kcal/mol
  C=CCCNCO   ΔE = -2.5 ± 0.5 kcal/mol, barrier 71.3 ± 0.5 kcal/mol
  C=NC(C)CCO   ΔE = -6.2 ± 0.5 kcal/mol, barrier 79.6 ± 0.5 kcal/mol

* * *

From CC(=O)OC/N=C/N
  C=NC(N)OC(C)=O   ΔE = 8.5 ± 0.6 kcal/mol, barrier 32.5 ± 0.6 kcal/mol
  C=O.CC(=O)/N=C\N   ΔE = 20.7 ± 0.6 kcal/mol, barrier 43.6 ± 0.6 kcal/mol
  CC(=O)OCNC=N   ΔE = 0.0 ± 0.6 kcal/mol, barrier 46.4 ± 0.6 kcal/mol
  C=C1OCNC(N)O1   ΔE = 25.7 ± 0.6 kcal/mol, barrier 53.6 ± 0.6 kcal/mol
  C=C(O)OC/N=C/N   ΔE = 27.3 ± 0.6 kcal/mol, barrier 73.9 ± 0.6 kcal/mol
  C=NC(C)N.O=C=O   ΔE = -0.3 ± 0.6 kcal/mol, barrier 75.9 ± 0.6 kcal/mol

* * *

From CCN(C)C(N)=O
  CCN(C)C(=N)O   ΔE = 14.8 ± 0.5 kcal/mol, barrier 45.1 ± 0.5 kcal/mol
  CC[NH+](C)C(=N)[O-]   ΔE = 25.9 ± 0.5 kcal/mol, barrier 46.1 ± 0.5 kcal/mol
  C/N=C(/N)O.C=C   ΔE = 38.5 ± 0.5 kcal/mol, barrier 67.0 ± 0.5 kcal/mol
  CCO/C(N)=N/C   ΔE = 18.7 ± 0.5 kcal/mol, barrier 73.7 ± 0.5 kcal/mol
  C=C.CNC(N)=O   ΔE = 20.7 ± 0.5 kcal/mol, barrier 76.5 ± 0.5 kcal/mol

* * *

From C=CN[C@@](Cl)(C#N)[C@H](C)F
  C=C/N=C(\C#N)C(C)F.Cl   ΔE = 11.1 ± 0.7 kcal/mol, barrier 30.1 ± 0.7 kcal/mol
  C=C/N=C(/C#N)C(C)F.Cl   ΔE = 15.7 ± 0.7 kcal/mol, barrier 33.6 ± 0.7 kcal/mol
  CC(F)C(Cl)=C=NCC=N   ΔE = 26.6 ± 0.7 kcal/mol, barrier 53.8 ± 0.8 kcal/mol
  C/C(F)=C(/Cl)C#N.CC=N   ΔE = 15.3 ± 0.7 kcal/mol, barrier 62.4 ± 0.7 kcal/mol
  C=CNC(Cl)(C#N)C=C.F   ΔE = 17.8 ± 0.7 kcal/mol, barrier 69.1 ± 0.7 kcal/mol
  C=CF.C=CNC(Cl)=C=N   ΔE = 55.6 ± 0.7 kcal/mol, barrier 76.9 ± 0.7 kcal/mol

* * *

From CN1OC[C@@H]2S[C@@H]21
  CN1CC(=S)CO1   ΔE = 2.0 ± 0.5 kcal/mol, barrier 45.2 ± 0.5 kcal/mol
  CN1C=C(S)CO1   ΔE = 4.8 ± 0.5 kcal/mol, barrier 49.7 ± 0.5 kcal/mol
  C=N[C@H]1S[C@H]1CO   ΔE = -23.0 ± 0.5 kcal/mol, barrier 57.6 ± 2.1 kcal/mol
  CN1OCC=C1S   ΔE = 5.2 ± 0.5 kcal/mol, barrier 65.7 ± 2.1 kcal/mol
  CN1OC=CC1S   ΔE = 3.0 ± 0.5 kcal/mol, barrier 68.2 ± 0.5 kcal/mol
  CNO/C=C\C=S   ΔE = 10.7 ± 0.5 kcal/mol, barrier 73.8 ± 0.5 kcal/mol
  C/N=C1/SC1CO   ΔE = -18.5 ± 0.5 kcal/mol, barrier 102.6 ± 0.5 kcal/mol